Reactions found by calculation (gas phase, no zero-point energy; products apart; ±0.5 kcal/mol)

N[C@:1]1(Cl)[O:2][C@@H:3](O)[S:4]1 → N[C:1](Cl)=[O:2].O[CH:3]=[S:4] (retro-[2+2] cycloaddition): broken C1–S4, O2–C3; barrier 23 kcal/mol, ΔE = -16 kcal/mol

N[C@:1]1(Cl)[O:2][C@@H:3](O)[S:4]1 → N[C:1](Cl)=[S:4].O[CH:3]=[O:2] (retro-[2+2] cycloaddition): broken C1–O2, C3–S4; barrier 25 kcal/mol, ΔE = -15 kcal/mol

O[C@@H]1O[C@:2]([NH2:1])([Cl:3])S1 → OC1O[C:2](=[NH:1])S1.[ClH:3] (loss of hydrogen chloride): broken N1–H4, C2–Cl3; formed Cl3–H4; barrier 27 kcal/mol, ΔE = 5 kcal/mol

N[C@]1(Cl)S[C@@H:2]([OH:3])[O:1]1 → NC(Cl)(S[CH:2]=[O:3])[OH:1] (rearrangement): broken O1–C2, O3–H4; formed O1–H4; barrier 49 kcal/mol, ΔE = -10 kcal/mol